Isomers, calculated energies in kcal/mol (gas phase, no zero-point energy; best shapes found; from a machine-learned potential)

C=CC(=C)C=C=N/C=C/C  0.0
C=C1C(C)=CC2=N[C@@H]2[C@H]1C  0.8 ± 0.7
C#C\C(C)=C/C=N\C=C\C  4.5 ± 0.7
C=C=C(C)C=C=N/C=C/C  11.5 ± 0.7
C=C=C(C)C#C/N=C/CC  21.3 ± 0.7

---

CN/C=C/CCF  0.0
CNC/C(C)=C\F  4.0 ± 0.5
CNC[C@@H]1C[C@H]1F  14.3 ± 0.5

---

C/N=C/CN(O)C(O)=S  0.0
CN1CCN(O)C(=O)S1  0.4 ± 0.6
C=NCCN(O)C(O)=S  1.8 ± 0.6
C=CN(O)C(=O)SNC  6.5 ± 0.6
C=CN(C)S/C(O)=N/O  15.8 ± 0.6

---

C=C(S)C(=O)OC  0.0
COC(=O)C(C)=S  1.0 ± 0.5
CO/C(O)=C1\CS1  35.8 ± 0.5
COC1=C(S)CO1  42.3 ± 0.5
COC1(O)CC1=S  48.3 ± 0.5
C=[O+][C-](O)C(=C)S  69.0 ± 2.1

---

C=C1CCC(C)C1=C=CCl  0.0
C=C1CC[C@@H](C)[C@@H]1C#CCl  9.7 ± 0.7
C=CCCC(=C)C=C=CCl  19.1 ± 0.7
C=C(C)C(C#CCl)C(=C)C  25.1 ± 0.7

---

CCC(=O)C#CN(C)N  0.0
CCC(=O)/C=[C-]/[N+](C)=N  11.6 ± 0.7
CCC(O)=C=C1CN1N  25.6 ± 0.7

---

NC#C[C@@H]1OC[C@@H]1S  0.0
NC#CCOCC=S  0.1 ± 0.6
COC(C#CN)C=S  0.6 ± 0.6
N[C]/C=C/OCC=S  6.4 ± 0.6

---

CC/C=C/N1CPCC1S  0.0
CCC/C=[N+]1\CPCC1[S-]  13.6 ± 0.7
CC/C=C/[NH+]1CPCC1[S-]  23.3 ± 0.7

---

CC/C=C1/CCOC1Cl  0.0
CCC/C(=C\Cl)CC=O  3.2 ± 0.6
C/C=C/C(=C/Cl)CCO  9.3 ± 0.6
C/C=C\C(=C\Cl)CCO  12.4 ± 0.7

---

CC(C)=CC(=O)S  0.0
CC(C)=CC(O)=S  2.2 ± 0.5
CC(C)C1SC1=O  9.6 ± 0.5
CC1(C)C=C(O)S1  17.9 ± 0.5
C=C(C)/C=C(/O)S  19.9 ± 0.5
CC(C)=C=C(O)S  34.2 ± 0.5